Calculated reactions, lowest barriers found (electronic energies, gas phase; reactants and products apart; closed-shell steps only)

Start: COC=C=NC(=O)C#N
- COC1C#[N+]C([O-])=C=N1: reaction energy +111 ± 3 kJ/mol, Ea = 115 ± 3 kJ/mol  (ring closure (ring of 6))
- COc1cnc(C#N)o1: reaction energy -150 ± 3 kJ/mol, Ea = 197 ± 3 kJ/mol
Start: O/C=C\CC(S)Cl
- Cl.O/C=C\CC=S: reaction energy +61 ± 2 kJ/mol, Ea = 161 ± 2 kJ/mol  (loss of hydrogen chloride)
- C=CCO.S=CCl: reaction energy +117 ± 2 kJ/mol, Ea = 192 ± 2 kJ/mol
- O[C@@H]1CC[C@@H](Cl)S1: reaction energy -79 ± 2 kJ/mol, Ea = 222 ± 9 kJ/mol
- OC[C@@H]1C[C@H](Cl)S1: reaction energy -7 ± 2 kJ/mol, Ea = 257 ± 9 kJ/mol
Start: OC#CN1CS1.S=C1CSNO1
- O=C=C(N1CS1)C1(S)CSNO1: reaction energy -209 ± 4 kJ/mol, Ea = 44 ± 4 kJ/mol  (addition)
Start: C=CC(=O)C(=C=O)C1(Cl)CC1
- C=CC(=O)C(=C=O)C1=CC1.Cl: reaction energy +160 ± 3 kJ/mol, Ea = 248 ± 3 kJ/mol  (loss of hydrogen chloride)
- C=C1O/C1=C(/C=O)C1(Cl)CC1: reaction energy +176 ± 3 kJ/mol, Ea = 280 ± 3 kJ/mol
- C=C=C(O)C(=C=O)C1(Cl)CC1: reaction energy +120 ± 3 kJ/mol, Ea = 296 ± 3 kJ/mol  ([1,3] hydrogen shift)
- C=CC(O)=C=C=O.ClC1=CC1: reaction energy +286 ± 3 kJ/mol, Ea = 330 ± 3 kJ/mol
Start: C=C([C@@H](C)N)[C@@H](N)CC
- CC[C@@H]1N[C@@]1(C)[C@@H](C)N: reaction energy +21 ± 3 kJ/mol, Ea = 301 ± 3 kJ/mol
- CC[C@H](N)[C@@]1(C)N[C@@H]1C: reaction energy +26 ± 3 kJ/mol, Ea = 312 ± 3 kJ/mol
- C=CC(N)CC.CC=N: reaction energy +76 ± 3 kJ/mol, Ea = 425 ± 3 kJ/mol
Start: C/N=C/CC(=C=NOC)OC
- CN/C=C/C(=C=NOC)OC: reaction energy -5 ± 3 kJ/mol, Ea = 260 ± 3 kJ/mol  ([1,3] hydrogen shift)
- C/N=C/C=C=C=NOC.CO: reaction energy +99 ± 3 kJ/mol, Ea = 315 ± 3 kJ/mol  (loss of methanol)
Start: C=C(/N=C\C)C(C)P(C)CC
- C/C=N\C(C)=C/C.C/C=P\C: reaction energy +102 ± 3 kJ/mol, Ea = 197 ± 3 kJ/mol
- C[CH-]/[NH+]=C1/CCCP(C)C1C: reaction energy +62 ± 3 kJ/mol, Ea = 359 ± 3 kJ/mol
Start: CN(N)BC(=N)N=O
- CN(N)BC#N.N=O: reaction energy -3 ± 2 kJ/mol, Ea = 120 ± 9 kJ/mol
- CN(N)BNC#[N+][O-]: reaction energy -85 ± 2 kJ/mol, Ea = 127 ± 2 kJ/mol  ([1,2] shift of a group)
- C[N+](=N)B/C(N)=N\[O-]: reaction energy +60 ± 9 kJ/mol, Ea = 195 ± 9 kJ/mol  ([1,5] hydrogen shift)
Start: C=CC(=C)CNC(=S)SCCl
- C=CC(=C)C/N=C(/S)SCCl: reaction energy +69 ± 3 kJ/mol, Ea = 180 ± 3 kJ/mol  ([1,3] hydrogen shift)
- S=C(NCC1=CCC1)SCCl: reaction energy +45 ± 3 kJ/mol, Ea = 199 ± 3 kJ/mol  (ring closure (ring of 4))
- ClCSC12CC=C(CN1)CS2: reaction energy +177 ± 3 kJ/mol, Ea = 212 ± 3 kJ/mol
- C=C1CN=C(SCCl)SC1C: reaction energy -28 ± 3 kJ/mol, Ea = 218 ± 3 kJ/mol
- C=C=C1CNC(SCCl)SC1: reaction energy +82 ± 3 kJ/mol, Ea = 279 ± 3 kJ/mol
- C=C1CCN(C(=S)SCCl)C1: reaction energy -44 ± 3 kJ/mol, Ea = 337 ± 3 kJ/mol
Start: O=C(F)P1CCCS1
- O=C1SCCCP1F: reaction energy +13 ± 2 kJ/mol, Ea = 131 ± 2 kJ/mol
- FP1CCCS1.[C-]#[O+]: reaction energy -48 ± 2 kJ/mol, Ea = 183 ± 2 kJ/mol  (loss of carbon monoxide)
- O/C(F)=P\CCC=S: reaction energy +226 ± 2 kJ/mol, Ea = 271 ± 2 kJ/mol
- O=C(F)/P=C\CCS: reaction energy +153 ± 2 kJ/mol, Ea = 316 ± 2 kJ/mol
- O[C@@]1(F)[C@@H]2CSP1C2: reaction energy +71 ± 2 kJ/mol, Ea = 394 ± 2 kJ/mol
Start: CS[C@@H](C)CC[C@H](C)Br
- Br.C/C=C/CC(C)SC: reaction energy +97 ± 3 kJ/mol, Ea = 231 ± 3 kJ/mol  (loss of hydrogen bromide)
- Br.C=CCCC(C)SC: reaction energy +103 ± 3 kJ/mol, Ea = 233 ± 3 kJ/mol  (loss of hydrogen bromide)
- C=CCCC(C)Br.CS: reaction energy +107 ± 3 kJ/mol, Ea = 312 ± 3 kJ/mol  (loss of methanethiol)
Start: C#CCCC(C)NCF
- F.[CH]NC(C)CCC#C: reaction energy +210 ± 3 kJ/mol, Ea = 163 ± 3 kJ/mol  (loss of hydrogen fluoride)
- C#CCCC(C)N=C.F: reaction energy +57 ± 3 kJ/mol, Ea = 178 ± 3 kJ/mol  (loss of hydrogen fluoride)
- C=C1CCC(NCF)C1: reaction energy -114 ± 3 kJ/mol, Ea = 350 ± 9 kJ/mol